Calculated reaction path (gas phase, no zero-point energy; ±2 kJ/mol)

C/N=C(/N)CCCO → CNC(=N)CCCO ([1,3] hydrogen shift)

Reactant (Å):
C -0.902 1.489 1.805
N 0.172 2.018 0.988
C 0.872 1.224 0.282
N 1.957 1.743 -0.411
C 0.689 -0.264 0.114
C -0.292 -0.585 -1.015
C -0.548 -2.070 -1.141
O -1.175 -2.500 0.059
H -1.302 0.527 1.475
H -1.720 2.207 1.815
H -0.559 1.378 2.836
H 1.933 2.746 -0.495
H 2.216 1.263 -1.255
H 0.328 -0.707 1.038
H 1.658 -0.718 -0.104
H -1.242 -0.080 -0.833
H 0.092 -0.210 -1.967
H 0.396 -2.602 -1.294
H -1.193 -2.264 -2.003
H -1.320 -3.445 0.011

Transition state (Å), 186 kJ/mol above it:
C -0.534 1.896 2.140
N 0.213 2.036 0.915
C 0.752 1.061 0.206
N 1.731 1.639 -0.488
C 0.361 -0.380 0.149
C -0.369 -0.706 -1.158
C -0.403 -2.191 -1.435
O -1.055 -2.829 -0.345
H -1.106 0.967 2.157
H -1.235 2.724 2.233
H 0.121 1.911 3.014
H 1.178 2.653 0.206
H 2.021 1.258 -1.378
H -0.269 -0.646 0.995
H 1.267 -0.983 0.217
H -1.387 -0.317 -1.118
H 0.130 -0.217 -1.997
H 0.621 -2.565 -1.539
H -0.935 -2.383 -2.370
H -1.043 -3.775 -0.495

Product (Å), at -3 kJ/mol:
C -0.769 1.432 1.622
N 0.111 1.944 0.589
C 1.122 1.183 0.042
N 2.167 1.781 -0.396
C 0.845 -0.293 -0.070
C -0.239 -0.587 -1.107
C -0.671 -2.036 -1.091
O -1.263 -2.293 0.177
H -1.321 0.567 1.266
H -1.492 2.206 1.869
H -0.242 1.148 2.537
H 0.401 2.902 0.704
H 2.787 1.113 -0.841
H 0.532 -0.694 0.895
H 1.770 -0.797 -0.346
H -1.113 0.038 -0.922
H 0.129 -0.333 -2.102
H 0.193 -2.691 -1.249
H -1.389 -2.218 -1.895
H -1.497 -3.221 0.224

Bond lengths, start to saddle to product (Å; atoms in order): N4–H12 1.01, 1.35, 2.36; N2–H12 2.42, 1.35, 1.01